Loss of ethylene: 6 computed examples (gas phase, electronic energies; products apart; closed-shell steps only; from a machine-learned potential)

(reaction energy, barrier; kcal/mol)
C#CC(CC)(NOC)C(C)=O | C=C.C=C=C(NOC)C(C)=O | 21.1 ± 0.8 | 55.5 ± 0.8
CCC(O)(C=O)NS | C=C.O/C=C(/O)NS | 38.1 ± 0.6 | 60.6 ± 0.6
C/C=C(\F)SCC | C=C.CCC(F)=S | 17.5 ± 0.5 | 45.0 ± 0.5
C=CC(Cl)(CC)CS | C/C=C(\Cl)CS.C=C | 25.3 ± 0.6 | 60.9 ± 0.6
CCCC(CN)OCC | C=C.CCOC(C)CN | 23.8 ± 0.6 | 97.0 ± 2.1
C/C=C/B(O)CC | C/C=C/BO.C=C | 33.5 ± 0.5 | 55.4 ± 0.5